Loss of methanol: 6 computed examples (gas phase, no zero-point energy; products apart; closed-shell steps only; from a machine-learned potential)

(barrier, reaction energy; kJ/mol)
C#CC(CCOC)(OC)OC → C#CC(C=C)(OC)OC.CO: 301 ± 2, 78 ± 2
C#CC(C)(OC)OC → C#CC(=C)OC.CO: 279 ± 2, 77 ± 1
COC(CCCl)OC → CO.CO/C=C/CCl: 284 ± 2, 85 ± 2
COC([SiH3])(CC#N)OC → CO.COC(=[SiH2])CC#N: 283 ± 3, 148 ± 3
COC(Cl)(C[Si](C)(C)C)OC → CO.CO/C(Cl)=C/[Si](C)(C)C: 297 ± 3, 99 ± 3
CC#CC(CC)(OC)OC → C=C=C=C(CC)OC.CO: 284 ± 2, 105 ± 2